Calculated reaction energies (gas phase, no zero-point energy; reactants and products apart; closed-shell steps only; ±0.6 kcal/mol)

reaction, reaction energy (kcal/mol)
O=C(/C=C\O)OCF>>O=C=CC=O.OCF,+36
O=C(/C=C\O)OCF>>OC=C=C(O)OCF,+52
C/C(S)=C1/CC1N>>C/C(S)=C/CC=N,-22
NC1(C=S)C=N1.O=c1onc(O)s1>>N[C@@]1([C@@H](S)n2oc(=O)sc2=O)C=N1,-21
NC1(C=S)C=N1.O=c1onc(O)s1>>NC1(CSn2oc(=O)sc2=O)C=N1,-19